Lowest calculated barriers found (gas phase, electronic energies; reactants and products apart)

{
 "reactant": "CCC(C=C(C)C)CS",
 "reactions_kj_mol": [
  {
   "product": "C=S.CC/C=C/C(C)C",
   "barrier": 186,
   "reaction_energy": 125,
   "error": 3
  },
  {
   "product": "CCC1CSC(C)(C)C1",
   "barrier": 238,
   "reaction_energy": -73,
   "error": 9
  },
  {
   "product": "CC[C@@H]1CS[C@H]1C(C)C",
   "barrier": 249,
   "reaction_energy": -8,
   "error": 9
  },
  {
   "product": "C=S.CCCC=C(C)C",
   "barrier": 329,
   "reaction_energy": 121,
   "error": 3
  }
 ]
}

---

{
 "reactant": "C=C/C(C)=C\\Cl.FC#C/C=C/S",
 "reactions_kj_mol": [
  {
   "product": "C/C(=C/Cl)[C@@H]1CC(F)=C=C[C@H]1S",
   "barrier": 68,
   "reaction_energy": -127,
   "error": 4,
   "type": "[4+2] cycloaddition"
  },
  {
   "product": "C/C(=C/Cl)[C@@H]1C[C@H](S)C=C=C1F",
   "barrier": 90,
   "reaction_energy": -126,
   "error": 4,
   "type": "[4+2] cycloaddition"
  },
  {
   "product": "C/C(=C/Cl)CCC(C#CF)C=S",
   "barrier": 106,
   "reaction_energy": -81,
   "error": 4,
   "type": "addition"
  },
  {
   "product": "C=C[C@@]1(C)C(F)=C=C[C@@H](S)[C@H]1Cl",
   "barrier": 107,
   "reaction_energy": -103,
   "error": 4,
   "type": "[4+2] cycloaddition"
  },
  {
   "product": "C=C[C@@](C)(CCl)[C@H](C#CF)C=S",
   "barrier": 119,
   "reaction_energy": -64,
   "error": 4,
   "type": "addition"
  },
  {
   "product": "C=C[C@@]1(C)C(F)=C=C[C@H](S)[C@H]1Cl",
   "barrier": 122,
   "reaction_energy": -101,
   "error": 4,
   "type": "[4+2] cycloaddition"
  },
  {
   "product": "C/C(=C/Cl)[C@@H]1C[C@@H](S)C=C=C1F",
   "barrier": 122,
   "reaction_energy": -122,
   "error": 4,
   "type": "[4+2] cycloaddition"
  }
 ]
}

---

{
 "reactant": "CCCO/C(=C\\N)CC",
 "reactions_kj_mol": [
  {
   "product": "C=CC.CCC(=O)CN",
   "barrier": 187,
   "reaction_energy": 21,
   "error": 3,
   "type": "loss of propene"
  },
  {
   "product": "CC=C=CN.CCCO",
   "barrier": 343,
   "reaction_energy": 135,
   "error": 3
  }
 ]
}

---

{
 "reactant": "C[C@@]([SiH3])(Br)[C@@H]1C=N1",
 "reactions_kj_mol": [
  {
   "product": "C[C@@H]([SiH2]Br)[C@@H]1C=N1",
   "barrier": 172,
   "reaction_energy": -142,
   "error": 2
  },
  {
   "product": "Br.C=C([SiH3])C1C=N1",
   "barrier": 173,
   "reaction_energy": 86,
   "error": 2,
   "type": "loss of hydrogen bromide"
  },
  {
   "product": "[C-]#[N+]CC(C)([SiH3])Br",
   "barrier": 178,
   "reaction_energy": -83,
   "error": 2
  },
  {
   "product": "[SiH3][C@H](CBr)[C@@H]1C=N1",
   "barrier": 263,
   "reaction_energy": 4,
   "error": 2
  }
 ]
}